Calculated reaction energies (gas phase, no zero-point energy; products apart; closed-shell steps only; ±0.5 kcal/mol)

Reactions of FC1(Cl)C=CC1

| product | reaction energy (kcal/mol) | kind |
|---|---|---|
| C=C/C=C(/F)Cl | -6.8 | ring opening |
| FC1=CC(Cl)C1 | -0.8 | [1,3] shift of a group |
| F[C@]12C[C@H]1[C@H]2Cl | 23.6 |  |
| FC1C=C(Cl)C1 | -0.6 | [1,3] shift of a group |
| Cl.FC1=CC=C1 | 56.3 | loss of hydrogen chloride |
| F[C@H]1[C@H]2C[C@@]12Cl | 19.2 |  |
| ClC1=CC=C1.F | 49.9 | loss of hydrogen fluoride |

---

Reactions of C#CC1=C(Cl)CO1

| product | reaction energy (kcal/mol) | kind |
|---|---|---|
| C#CC(=O)C(=C)Cl | -25.5 | ring opening |
| C=C=C1OC=C1Cl | 4.8 | [1,5] hydrogen shift |

---

Reactions of C=C(CC)C(N)(N)CCN

| product | reaction energy (kcal/mol) | kind |
|---|---|---|
| C=C(CC)C(=N)CCN.N | 9.6 | loss of ammonia |
| C=C(CC)C(=N)N.CCN | 7.4 |  |
| C=C(CC)C(C)(N)N.C=N | 22.5 |  |

---

Reactions of CNC(S)=C=C(C)CN

| product | reaction energy (kcal/mol) | kind |
|---|---|---|
| C[NH2+]C([S-])=C=C(C)CN | 14.5 | [1,3] hydrogen shift |
| CNC(=S)/C=C(/C)CN | -30.9 | [1,3] hydrogen shift |
| C/N=C(S)/C=C(/C)CN | -20.8 | [1,3] hydrogen shift |
| C=N.CC#CC(S)NC | 27.9 |  |

---

Reactions of CC/C(NS)=C1\NS1

| product | reaction energy (kcal/mol) | kind |
|---|---|---|
| CC/C(=N\S)C(=N)S | -41.1 |  |

---

Reactions of CC(C)=C(N)CF

| product | reaction energy (kcal/mol) | kind |
|---|---|---|
| C=C(C)C(=C)N.F | 8.5 | loss of hydrogen fluoride |
| C=C(N)C(C)(C)F | -6.7 | [1,3] shift of a group |
| CC1(C)CC1(N)F | 3.2 |  |
| C=C(C)C(=N)CF.[H][H] | 32.8 | loss of hydrogen |
| CC(C)C(=N)CF | -1.8 | [1,3] hydrogen shift |